Calculated reaction energies (gas phase, electronic energies; reactants and products apart; closed-shell steps only; ±0.6 kcal/mol)

From BC1(C)C=CNC1
1. CC1=CC=[NH+]C[BH2-]1; ΔE = -6.9 kcal/mol  ([1,2] shift of a group)

From C/C=C(/C)[S+]1[BH2-]O1
1. B1OS1.C/C=C/C; ΔE = 4.9 kcal/mol

From CCCSC(C)(C)C=N
1. CC(C)=CN.CCC=S; ΔE = 24.0 kcal/mol
2. C=CC.CC(C)(S)C=N; ΔE = 23.1 kcal/mol  (loss of propene)
3. C[C@@H]1CSC(C)(C)[C@@H]1N; ΔE = -13.4 kcal/mol
4. C#N.CCCSC(C)C; ΔE = 11.3 kcal/mol  (loss of hydrogen cyanide)

From C=CC12[CH-][S+]1O2.ClC1CPN1
1. ClC1CP(CCC23[CH-][S+]2O3)N1; ΔE = -27.4 kcal/mol  (addition)
2. C[C@@H](P1C[C@H](Cl)N1)[C@@]12[CH-][S+]1O2; ΔE = -29.1 kcal/mol  (addition)
3. C/C=C1/OS[C@@H]1P1C[C@@H](Cl)N1; ΔE = -27.8 kcal/mol
4. Cl[C@@H]1CP(CC[C@]23[CH-][S+]2O3)N1; ΔE = -27.6 kcal/mol  (addition)
5. Cl[C@@H]1CPN1CC[C@@]12[CH-][S+]1O2; ΔE = -19.4 kcal/mol  (addition)
6. C=C[C@@]1(N2PC[C@@H]2Cl)CSO1; ΔE = -19.4 kcal/mol
7. C[C@@H](N1PC[C@@H]1Cl)[C@@]12[CH-][S+]1O2; ΔE = -21.8 kcal/mol  (addition)
8. C=C[C@@]1(P2C[C@H](Cl)N2)CSO1; ΔE = -23.0 kcal/mol

From C=C([SiH3])C(C)([SiH3])OC
1. C=C=C(C)[SiH3].CO[SiH3]; ΔE = -1.0 kcal/mol
2. CO/C(C)=C(/[SiH3])C[SiH3]; ΔE = -8.7 kcal/mol  ([1,3] shift of a group)
3. C/C([SiH3])=C(\C)[SiH3].C=O; ΔE = 8.7 kcal/mol  (loss of formaldehyde)
4. C=C([SiH3])C(C)[SiH2]OC; ΔE = -39.7 kcal/mol
5. CO[C@@]1(C)[SiH2][C@]1(C)[SiH3]; ΔE = 6.3 kcal/mol
6. C=[O+][C-](C)C(=C)[SiH3].[SiH4]; ΔE = 58.8 kcal/mol

From C=C(N)C(O)(C=O)CCCC
1. C=C(N)/C(C=O)=C\CCC.O; ΔE = 12.0 kcal/mol  (loss of water)
2. C[C@@H]1CC[C@@](O)(C=O)[C-]([NH3+])C1; ΔE = 33.3 kcal/mol
3. C=C(N)C(CCCC)OC=O; ΔE = -10.2 kcal/mol